N#C/C=C/C(F)F with 5 partners: lowest computed barriers found (gas phase, electronic energies; relative to separate molecules; closed-shell steps only; ±0.6 kcal/mol)

barrier and reaction energy in kcal/mol
methyl vinyl ether → COCCC(C#N)C=C(F)F   39   -18
methyl hydroperoxide → COOC(C#N)CC(F)F   46   -19
methanethiol → CSC(=N)/C=C/C(F)F   51   -13
phosphine → N#CCC(P)C(F)F   44   -26
phosphaethene → FC(F)C1C=C=NPC1   22   -7